Partners for O=C=NCO: lowest calculated barriers found (gas phase, electronic energies; reactants and products apart; closed-shell steps only; ±2 kJ/mol)

formaldehyde oxide: C=O.O=C=NCOO, barrier -8 kJ/mol, ΔE -139 kJ/mol
hydrogen fluoride: O=C(F)NCO, barrier 126 kJ/mol, ΔE -82 kJ/mol
pyrrole: O=C1[C@@H]2C=C[C@@H](N2)N1CO, barrier 142 kJ/mol, ΔE 38 kJ/mol
hydrazine: N=C=O.NNCO, barrier 198 kJ/mol, ΔE -28 kJ/mol